Isomers by computed energy, kcal/mol (gas phase, no zero-point energy; best shapes found; from a machine-learned potential, ±0.6 kcal/mol)

CC(C)=C(C)C(=N)N < C=C(C)C(C)=C(N)N < C=C(C)/C(C)=C(/[NH-])[NH3+]
0.0, 8.1, 46.5

CC#CC(O)CN(C)C < C/C=C1/OC1CN(C)C < CC1=C(O)C1CN(C)C
0.0, 7.0, 18.3

C/C=C(\C=N\[SiH3])C(C)C < C=C/C(=C\N[SiH3])C(C)C < C=C/C(=C/N[SiH3])C(C)C < C/C=C(\C=N/[SiH3])C(C)C < CC(C)C1=CCC1N[SiH3]
0.0, 0.3, 0.9, 4.5, 10.9

CC1C(=O)OC1(C)C < C=CC(=O)OC(C)C < C=C=C(O)OC(C)C
0.0, 5.3, 49.5